Isomers by computed energy, kcal/mol (gas phase, no zero-point energy; best shapes found)

| isomer | energy |
|---|---|
| C=CC(C=O)C/C=C/C=O | 0 |
| C=CC1=COC(/C=C/C)O1 | 7 ± 1 |
| C=C/C=C/OC(C=C)C=O | 16 ± 1 |

| isomer | energy |
|---|---|
| C[C@@H]1NC(C)(C)C[C@@]1(O)CN | 0 |
| CC(C)=N[C@@H](C)[C@](C)(O)CN | 10 ± 1 |
| CCNC(C)(C)CC(=O)CN | 10 ± 1 |
| CC(NC(C)(C)C)/C(O)=C/N | 16 ± 1 |

| isomer | energy |
|---|---|
| C=C1NP2[C@@H](C)[C@]2(S)B1C | 0 |
| C=C1NPC(C)C(=S)B1C | 3 ± 1 |
| C=C(N=P)B(C)/C(S)=C/C | 30 ± 1 |
| C=C1[NH+]=P[C@@H](C)[C@@H]([S-])B1C | 33 ± 2 |

| isomer | energy |
|---|---|
| N=C/C(C=C=S)=C(/O)NO | 0 |
| N=C[C@@]1(C=C=S)ON[C@@H]1O | 19 ± 1 |
| N=C/C(=C/C#[S+])C(O)N[O-] | 31 ± 2 |

| isomer | energy |
|---|---|
| C=C1/C(=C(/C)C=S)OCC1F | 0 |
| CC1=CS[C@@]23C[C@@]12OC[C@H]3F | 2 ± 1 |
| CC(=C=S)C1=C(C)C(F)CO1 | 3 ± 1 |
| C=C1[C@H](/C(C)=C/[S-])[O+]=C[C@@H]1F | 52 ± 2 |

| isomer | energy |
|---|---|
| NB1C=C2COCCC12 | 0 |
| C#CC1CCOCB1N | 7 ± 1 |
| C=C1[C@H]2B(N)COC[C@@H]12 | 10 ± 1 |
| C#CC(C=C)B(N)CO | 18 ± 1 |
| NB1COCCC12C=C2 | 29 ± 1 |
| C=C=CCCOCB=N | 41 ± 1 |

| isomer | energy |
|---|---|
| CCN1CCN(COC)C1=O | 0 |
| CCN1CN(COC)CC1=O | 15 ± 1 |
| CCN1CCN(OC)CC1=O | 41 ± 1 |
| CC/N=C/CN(CC=O)OC | 75 ± 1 |
| CC[NH+]1CCN(OC)C=C1[O-] | 86 ± 1 |

| isomer | energy |
|---|---|
| CCC1C=CCO1 | 0 |
| C=CCC(C)C=O | 0 |
| C=CCO/C=C/C | 18 ± 1 |
| C=C[CH-]/[O+]=C\CC | 55 ± 1 |

| isomer | energy |
|---|---|
| CC1=NCC(C)(C)C1C | 0 |
| CC1=C(C)C(C)CCN1 | 5 ± 1 |
| C/C=C(C)\C(C)=N/CC | 20 ± 1 |
| C=N/C(C)=C(/C)C(C)C | 26 ± 1 |

| isomer | energy |
|---|---|
| O=COC(Cl)=C=CBr | 0 |
| ClC(Br)=C=C1OCO1 | 27 ± 1 |
| ClC1(C#CBr)OCO1 | 31 ± 1 |
| ClC1=C(Br)C12OCO2 | 36 ± 1 |